Lowest calculated barriers found (gas phase, no zero-point energy; products apart; closed-shell steps only; from a machine-learned potential)

O=C1C[C@@H](F)C[C@H]1O

| product | reaction energy (kcal/mol) | barrier (kcal/mol) | kind |
|---|---|---|---|
| F.O=C1C=CCC1O | +8.7 ± 0.6 | 57.5 ± 0.6 | loss of hydrogen fluoride |
| F.O=C1CC=CC1O | +13.8 ± 0.6 | 61.3 ± 0.6 | loss of hydrogen fluoride |
| C=CCC(O)C(=O)F | +5.0 ± 0.6 | 64.0 ± 0.6 |  |
| O.O=C1C=CC(F)C1 | +8.8 ± 0.6 | 70.8 ± 0.6 | loss of water |
| OC1=C[C@@H](F)C[C@H]1O | +7.4 ± 0.6 | 74.5 ± 0.6 | [1,3] hydrogen shift |
| O=C1CC[C@@H](F)[C@H]1O | -0.2 ± 0.6 | 79.6 ± 0.6 |  |
| OC1=C(O)CC(F)C1 | +8.0 ± 0.6 | 85.5 ± 0.6 | [1,3] hydrogen shift |
| C=C(O)C(O)/C=C/F | +29.4 ± 0.6 | 91.0 ± 0.6 |  |

C/C(Cl)=C/C(C)CC=N

| product | reaction energy (kcal/mol) | barrier (kcal/mol) | kind |
|---|---|---|---|
| CC1=C[C@@H](C)C[C@H](Cl)N1 | -20.9 ± 0.6 | 46.1 ± 0.7 |  |
| C=CNC(C)(Cl)/C=C/C | +4.7 ± 0.6 | 48.3 ± 0.6 | [3,3] sigmatropic shift |
| CC1=C[C@@](C)(Cl)[C@H](N)C1 | -16.6 ± 0.6 | 63.7 ± 2.1 |  |
| C/C(Cl)=C/C(C)/C=C/N | +2.0 ± 0.6 | 66.9 ± 0.6 | [1,3] hydrogen shift |
| C/C=C/C(C)Cl.C=C=N | +29.4 ± 0.6 | 72.3 ± 0.7 |  |

C=CO/C=C(\C)CF

| product | reaction energy (kcal/mol) | barrier (kcal/mol) | kind |
|---|---|---|---|
| C=C(CF)[C@@H]1O[C@@H]1C | +4.1 ± 0.6 | 49.4 ± 0.6 |  |
| C#C.CC(C=O)CF | +25.2 ± 0.6 | 63.8 ± 0.6 | loss of acetylene |
| C/C=[O+]\[C-]=C(/C)CF | +58.0 ± 0.6 | 64.3 ± 0.6 | [1,4] hydrogen shift |
| C/C(=C/F)[C@@H]1O[C@@H]1C | +3.5 ± 0.6 | 66.5 ± 0.6 |  |